Calculated relative energies of isomers, kcal/mol (gas phase, no zero-point energy; best shapes found; ±0.6 kcal/mol)

| isomer | energy |
|---|---|
| O=C1SCCCC12COCS2 | 0.0 |
| CSC(=O)C/C=C1\COCS1 | 14.2 |
| C/C=C(\COC=S)C(=O)SC | 15.8 |
| C=CC1(C(=O)SC)COCS1 | 18.8 |
| C=C/C(COC=S)=C(/O)SC | 34.7 |

| isomer | energy |
|---|---|
| C[C@H]1CCP2CCNC[C@@H]12 | 0.0 |
| C=C1C(C)CCP1CCN | 10.0 |
| C[C@]12CCP(CCN)[C@H]1C2 | 13.3 |
| C=CC(C)C(=C)PCCN | 34.3 |
| C=CC(C)CC/P=C\CN | 35.6 |

| isomer | energy |
|---|---|
| CC=C=NCCC(C)=O | 0.0 |
| CC1=C=NCCC1(C)O | 22.1 |
| C=C(O)CCNC#CC | 22.8 |

| isomer | energy |
|---|---|
| CNC(Cl)C(C)(C)C | 0.0 |
| CC(C)(C)CNCCl | 1.2 |
| CN(Cl)CC(C)(C)C | 30.5 |

| isomer | energy |
|---|---|
| CC1(N)CCCC1 | 0.0 |
| CCCCC(C)=N | 7.8 |
| CC1([NH3+])[CH-]CCC1 | 81.8 |
| C=CCC[C-](C)[NH3+] | 82.0 |

| isomer | energy |
|---|---|
| C[C@H]1C(=S)OC[C@@]1(C)Cl | 0.0 |
| COC/C(C)=C\C(=S)Cl | 32.9 |
| COC/C(Cl)=C\C(C)=S | 36.6 |
| COCC(C)(Cl)C=C=S | 38.2 |
| COCC(C)(Cl)C#CS | 53.5 |
| COC/C(C)=C/[C]SCl | 54.4 |